Calculated reactions, lowest barriers found (electronic energies, gas phase; reactants and products apart; closed-shell steps only)

CPN(CN)OCN

| product | barrier (kcal/mol) | reaction energy (kcal/mol) |
|---|---|---|
| C/P=N\CN.NCO | 51.1 ± 0.6 | -16.5 ± 0.6 |
| C[PH](=NCN)OCN | 52.5 ± 2.1 | -43.4 ± 0.6 |
| C/P=N/CN.NCO | 54.2 ± 0.6 | -16.5 ± 0.6 |
| C[PH](=[NH+][CH-]N)OCN | 70.8 ± 0.6 | 2.8 ± 0.6 |

C[Si](C)(C)c1ccccc1.Cl

| product | barrier (kcal/mol) | reaction energy (kcal/mol) |
|---|---|---|
| C[Si](C)(C)[C@H]1C=CC=C[C@@H]1Cl | 39.8 ± 0.9 | 14.6 ± 0.8 |
| C[Si](C)(C)C1(Cl)C=CCC=C1 | 43.5 ± 0.9 | 15.2 ± 0.8 |
| C[Si](C)(C)C1(Cl)C=CC=CC1 | 44.1 ± 0.8 | 16.4 ± 0.8 |
| C[Si](C)(C)C1=CC=CCC1Cl | 45.6 ± 0.8 | 14.2 ± 0.8 |
| C[Si](C)(C)C1=CC=CC(Cl)C1 | 47.3 ± 0.8 | 13.9 ± 0.8 |
| C[Si](C)(C)C1=CC(Cl)CC=C1 | 48.7 ± 0.8 | 14.9 ± 0.8 |
| C[Si](C)(C)C1=CCC(Cl)C=C1 | 48.8 ± 0.8 | 14.7 ± 0.8 |

COCc1ccc(CCl)cc1

| product | barrier (kcal/mol) | reaction energy (kcal/mol) |
|---|---|---|
| C=C1C=CC(CCl)=CC1.C=O | 64.2 ± 0.8 | 38.7 ± 0.8 |

C=C1N=C(Br)NO1

| product | barrier (kcal/mol) | reaction energy (kcal/mol) |
|---|---|---|
| N=C(Br)N1CC1=O | 29.3 ± 2.1 | -14.6 ± 0.5 |
| C=C1[N-]C(Br)=N[OH+]1 | 54.4 ± 0.5 | 35.7 ± 0.5 |
| Cc1nc(Br)no1 | 69.3 ± 0.5 | -31.8 ± 0.5 |

CCCOC(O)C(C)=N

| product | barrier (kcal/mol) | reaction energy (kcal/mol) |
|---|---|---|
| CC(=N)C=O.CCCO | 45.0 ± 0.6 | 13.6 ± 0.6 |
| C/C(N)=C/O.CCC=O | 61.6 ± 0.6 | 12.4 ± 0.6 |
| C=CC.CC(=N)C(O)O | 72.7 ± 0.6 | 13.7 ± 0.6 |

CBC.Clc1ccc(-c2ccccc2)cc1

| product | barrier (kcal/mol) | reaction energy (kcal/mol) |
|---|---|---|
| CB(C)C1C=CCC=C1c1ccc(Cl)cc1 | 40.6 ± 1.1 | 0.7 ± 1.1 |
| CB(C)C1C=C(Cl)CC=C1c1ccccc1 | 42.0 ± 1.1 | -1.1 ± 1.1 |